Computed reactant, transition state and product (electronic energies, gas phase; ±0.017 eV)

C=C(O)C#CCC1CO1 → C=C=C(CC=O)C(=C)O

17
reactant, positions in Å
C 2.466 -1.587 -1.645
C 2.285 -0.299 -1.339
O 3.172 0.645 -1.784
C 1.191 0.187 -0.558
C 0.284 0.677 0.074
C -0.846 1.199 0.838
C -1.629 0.080 1.478
C -2.775 -0.508 0.794
O -2.953 0.416 1.878
H 3.307 -1.890 -2.248
H 1.767 -2.324 -1.289
H 2.876 1.505 -1.480
H -0.488 1.883 1.609
H -1.513 1.763 0.186
H -1.084 -0.530 2.189
H -3.055 -0.125 -0.178
H -3.065 -1.527 1.013

17
transition state, 2.40 eV above the reactant
C 1.268 -1.898 -1.515
C 1.423 -0.591 -1.282
O 2.360 0.121 -1.977
C 0.648 0.154 -0.322
C 0.475 1.214 0.335
C -0.586 1.700 1.191
C -1.300 0.282 1.473
C -1.212 -0.504 0.226
O -2.621 0.236 1.554
H 1.881 -2.392 -2.252
H 0.544 -2.467 -0.958
H 2.311 1.040 -1.706
H -0.266 2.149 2.127
H -1.273 2.364 0.667
H -0.747 -0.177 2.307
H -1.722 -0.076 -0.626
H -1.242 -1.586 0.297

17
product, -1.03 eV relative to the reactant
C 0.995 -1.617 -1.785
C 1.035 -0.431 -1.168
O 2.009 0.461 -1.498
C 0.067 -0.015 -0.136
C 0.164 1.186 0.395
C 0.298 2.390 0.885
C -1.758 -0.522 1.508
C -1.025 -0.974 0.272
O -2.959 -0.458 1.588
H 1.733 -1.860 -2.533
H 0.230 -2.337 -1.553
H 1.896 1.258 -0.971
H 0.904 2.575 1.763
H -0.214 3.233 0.436
H -1.119 -0.261 2.370
H -1.743 -1.115 -0.534
H -0.574 -1.945 0.499

Bond lengths, start to saddle to product (Å; atoms in order): C6–C7 1.51, 1.61, 3.62; C8–O9 1.43, 2.07, 2.40; C4–C8 4.25, 2.05, 1.51


C=C(O)OC(C)=C(C)C → C=C=O.CC(=O)C(C)C (loss of ketene)

21
reactant, positions in Å
C 2.214 -2.247 -0.834
C 1.137 -1.673 -0.306
O -0.105 -2.184 -0.444
O 1.256 -0.550 0.470
C 0.114 0.193 0.760
C -0.169 0.178 2.224
C -0.537 0.850 -0.212
C -1.774 1.663 0.037
C -0.062 0.843 -1.636
H 3.186 -1.821 -0.657
H 2.103 -3.150 -1.408
H -0.743 -1.485 -0.248
H 0.740 0.452 2.759
H -0.443 -0.827 2.549
H -0.957 0.869 2.505
H -1.570 2.722 -0.134
H -2.174 1.548 1.039
H -2.554 1.376 -0.672
H -0.022 1.869 -2.008
H 0.924 0.399 -1.747
H -0.761 0.301 -2.277

21
transition state, 1.31 eV above the reactant
C 2.297 -2.238 -0.742
C 1.107 -1.735 -0.400
O -0.096 -2.039 -0.617
O 1.288 -0.536 0.535
C 0.258 0.223 0.748
C 0.092 0.649 2.168
C -0.701 0.418 -0.268
C -1.986 1.128 0.092
C -0.192 0.714 -1.676
H 3.196 -1.804 -0.342
H 2.334 -3.120 -1.359
H -0.755 -0.850 -0.376
H 1.072 0.733 2.628
H -0.464 -0.123 2.705
H -0.450 1.587 2.249
H -1.845 2.209 0.141
H -2.393 0.791 1.043
H -2.735 0.933 -0.674
H -0.086 1.792 -1.803
H 0.769 0.244 -1.870
H -0.904 0.351 -2.415

21
product, -0.29 eV relative to the reactant
C 2.683 -2.118 -0.982
C 1.484 -2.429 -0.553
O 0.417 -2.695 -0.175
O 1.370 0.423 0.403
C 0.210 0.299 0.740
C -0.152 0.005 2.174
C -0.932 0.449 -0.247
C -1.836 1.608 0.181
C -0.424 0.632 -1.666
H 3.035 -1.118 -0.795
H 3.273 -2.862 -1.488
H -1.511 -0.478 -0.180
H 0.701 -0.435 2.680
H -1.016 -0.654 2.239
H -0.409 0.940 2.673
H -1.278 2.545 0.185
H -2.257 1.456 1.174
H -2.662 1.714 -0.520
H 0.180 1.535 -1.743
H 0.197 -0.206 -1.976
H -1.265 0.716 -2.354

Bond lengths, start to saddle to product (Å; atoms in order): C2–O4 1.37, 1.53, 3.01; O3–H12 0.97, 1.38, 2.94; C7–H12 2.35, 1.27, 1.09


CCC1=C(N)C(N=O)=N1 → CCC1=NC1(N)C#[N+][O-] ([1,2] shift of a group)

16
reactant, positions in Å
C -0.690 -0.338 -2.199
C 0.376 -0.996 -1.321
C 0.211 -0.638 0.105
C 0.310 0.657 0.907
N 0.616 1.924 0.643
C -0.044 -0.109 1.988
N -0.229 0.192 3.277
O -0.555 -0.748 4.032
N -0.122 -1.371 1.114
H -0.541 -0.605 -3.242
H -0.657 0.749 -2.122
H -1.685 -0.664 -1.899
H 1.371 -0.691 -1.653
H 0.322 -2.082 -1.393
H 0.629 2.602 1.384
H 0.862 2.214 -0.283

16
transition state, 0.71 eV above the reactant
C -0.658 -1.637 -1.444
C -1.438 -0.716 -0.507
C -0.655 0.509 -0.165
C 0.583 0.574 0.628
N 0.967 -0.243 1.603
C 0.985 1.902 0.418
N 1.949 2.543 0.902
O 2.361 3.677 1.094
N -0.914 1.739 -0.371
H 0.295 -1.938 -1.006
H -1.227 -2.538 -1.662
H -0.444 -1.131 -2.383
H -1.694 -1.249 0.414
H -2.373 -0.396 -0.962
H 1.667 0.044 2.264
H 0.566 -1.160 1.689

16
product, -0.61 eV relative to the reactant
C -0.136 -1.185 -1.790
C -1.215 -0.985 -0.727
C -0.847 0.111 0.194
C 0.098 0.663 1.136
N 0.210 0.182 2.469
C 1.292 1.330 0.660
N 2.134 1.876 0.077
O 3.037 2.445 -0.491
N -1.238 1.237 0.609
H 0.822 -1.421 -1.330
H -0.410 -2.004 -2.452
H -0.012 -0.286 -2.390
H -1.336 -1.898 -0.141
H -2.178 -0.743 -1.175
H 0.394 0.938 3.114
H -0.643 -0.282 2.752

Changing bonds at start, saddle and product (Å; atoms numbered as listed): C6–N9 1.54, 2.06, 2.53; C4–N9 2.08, 2.14, 1.55